Loss of propene, calculated barrier and reaction energy (gas phase, electronic energies; products apart; closed-shell steps only; machine-learned potential, ±0.02 eV)

barrier, reaction energy in eV
CCCNCC → C=CC.CCN: 3.15, 0.77
CCCSC(S)NNC → C=CC.CNNC(S)S: 3.36, 1.01
CC(C)OC(=S)S → C=CC.O=C(S)S: 1.78, 0.70
CCCC(S)/C=C(/C)O → C=CC.CC(O)/C=C/S: 2.93, 1.38
C=C(CO)OCCC → C=CC.CC(=O)CO: 2.17, 0.11
C=C=CC(C)OC(C)C → C=C=CC(C)O.C=CC: 3.02, 0.83
CC(C)C/C(N)=C\S → C=C(N)CS.C=CC: 2.63, 1.06
CCCC(=O)C(C)(C)Cl → C=CC.CC(C)(Cl)C=O: 3.19, 1.28
CCCC(O)/C=C(/N)S → C=CC.NC(S)/C=C/O: 2.84, 1.24
CN=C=COC(C)C → C=CC.CN=C=CO: 2.93, 0.87
CN=C=COC(C)C → C/N=C\C=O.C=CC: 2.08, 0.12
CCCS/C(C)=C/N → C=CC.CC(=S)CN: 2.17, 1.12